Computed reactions and their energies (gas phase, no zero-point energy; reactants and products apart; closed-shell steps only; machine-learned potential, ±2 kJ/mol)

reaction, reaction energy (kJ/mol)
C=C1CNC(C)=C(C)S1 >> C=C=C.CC(=N)C(C)=S  +183
C=C1CNC(C)=C(C)S1 >> C=CC/N=C(/C)C(C)=S  +74
C=C1CNC(C)=C(C)S1 >> C=C1C[NH2+]C(=C)[C-](C)S1  +240
C=C1CNC(C)=C(C)S1 >> C=C=C(C)NCC(=C)S  +144
O=C([SiH3])C1=CN1O >> O=C=C1C=N1.O[SiH3]  -183
O=C([SiH3])C1=CN1O >> O=C([SiH3])C1(O)C=N1  -255
O=C([SiH3])C1=CN1O >> O=NC=C=C(O)[SiH3]  -81
O=C([SiH3])C1=CN1O >> O=C([SiH3])C1=NC1O  -228
O=C([SiH3])C1=CN1O >> O=C=C([SiH3])CN=O  -193
C=C1P[C@H]2C[C@@H]12.CCSSC >> CSS[C@H](C)C[C@@H]1P[C@H]2C[C@H]21  -105